Computed reactions and barriers (gas phase, electronic energies; products apart; ±0.6 kcal/mol)

C=C=C(F)C(=O)[C:1]1(C)N[CH2:2]1 → C=C=C(F)C(=O)[C-:1](C)[NH+]=[CH2:2] (ring opening): broken C1–C2; barrier 43 kcal/mol, reaction energy 4 kcal/mol

C=C=C(F)C(=O)[C:1]1([CH3:2])C[NH:3]1 → C=C=C(F)C(=O)[C:1](C[NH2:3])=[CH2:2] (rearrangement): broken C1–N3, C2–H4; formed N3–H4; barrier 71 kcal/mol, reaction energy -7 kcal/mol

CC(/C=[NH+]\[B-:2](F)(F)[F:3])=[CH2:1] → C/C(=C/N[B:2](F)F)[CH2:1][F:3] ([1,5] shift of a group): broken B2–F3; formed C1–F3; barrier 39 kcal/mol, reaction energy 20 kcal/mol

C=C(C)/C=[NH+:1]\[B-:2](F)(F)[F:3] → C=C(C)/C=[N:1]\[B:2](F)F.[FH:3] (loss of hydrogen fluoride): broken N1–H4, B2–F3; formed H4–F3; barrier 43 kcal/mol, reaction energy 37 kcal/mol

CC(/C=[NH+:1]\[B-](F)(F)F)=[CH2:2] → CC1=C[NH+:1]([B-](F)(F)F)[CH2:2]1 (ring closure (ring of 4)): formed N1–C2; barrier 49 kcal/mol, reaction energy 15 kcal/mol

CC(/[CH:1]=[NH+]\[B-](F)(F)F)=[CH2:2] → CC(=[C:1]=[NH+][B-](F)(F)F)[CH3:2] ([1,3] hydrogen shift): broken C1–H3; formed C2–H3; barrier 75 kcal/mol, reaction energy 14 kcal/mol

C[C:2](/[CH:1]=[NH+]\[B-:4](F)(F)[F:5])=[CH2:3] → C[C@@:2]1([F:5])[C@H:1](N[B:4](F)F)[CH2:3]1 (rearrangement): broken B4–F5; formed C1–C3, C2–F5; barrier 75 kcal/mol, reaction energy 30 kcal/mol

C=C(/C=[NH+:1]\[B-:3](F)(F)F)[CH3:2] → C=C(C=[NH2+:1])[CH2:2][B-:3](F)(F)F (rearrangement): broken N1–B3, C2–H4; formed N1–H4, C2–B3; barrier 77 kcal/mol, reaction energy 28 kcal/mol